Lowest calculated barriers found (electronic energies, gas phase; reactants and products apart; machine-learned potential)

reaction, barrier, reaction energy (kcal/mol)
C=C(C)CC1=CNC1S >> C=C(C)C/C(C=N)=C\S  21.7 ± 0.6  -18.5 ± 0.6
C=C(C)CC1=CNC1S >> C=C(C)C/C(C=S)=C/N  30.9 ± 0.6  -28.6 ± 0.6
C=C(C)CC1=CNC1S >> C=C(C)CC(C=N)C=S  37.7 ± 0.6  -14.4 ± 0.6
C=C(C)CC1=CNC1S >> CC1(C)CC2=CNC2S1  50.3 ± 2.1  -10.5 ± 0.6
C=C(C)CC1=CNC1S >> C[C@H]1CS[C@@H]2NC=C2C1  61.8 ± 2.1  -15.1 ± 0.6
C=C(C)CC1=CNC1S >> C=C(C)CC1=CN=C1.S  62.5 ± 0.6  48.9 ± 0.6
C=C(C)CC1=CNC1S >> C=C(C)C[C@]12CN[C@H]1S2  65.6 ± 0.6  -4.4 ± 0.6
BCC(C)(C)Cl.OP1CCC1 >> CC(C)(Cl)CBCCCPO  28.9 ± 0.8  -24.5 ± 0.8
CS[C@H](O)[C@H](O)C=O >> CSC=O.O/C=C\O  39.0 ± 0.6  16.3 ± 0.6
CS[C@H](O)[C@H](O)C=O >> CS.O=CC(O)C=O  52.1 ± 0.6  16.8 ± 0.6
CS[C@H](O)[C@H](O)C=O >> CS[C@@H]1O[C@@H](O)[C@H]1O  52.3 ± 0.6  11.9 ± 0.6
CS[C@H](O)[C@H](O)C=O >> CS/C=C(\O)C=O.O  66.2 ± 0.6  9.0 ± 0.6
CS[C@H](O)[C@H](O)C=O >> CSC(O)C=O.[C-]#[O+].[H][H]  67.2 ± 0.6  26.5 ± 0.6
CS[C@H](O)[C@H](O)C=O >> CSC(O)/C(O)=C\O  74.3 ± 0.6  10.2 ± 0.6
CS[C@H](O)[C@H](O)C=O >> O[C@@H]1[C@@H](O)CS[C@@H]1O  78.3 ± 0.6  -10.8 ± 0.6
CS[C@H](O)[C@H](O)C=O >> C=O.CSC(O)C=O  106.0 ± 0.6  21.3 ± 0.6